Computed reactions and their energies (gas phase, no zero-point energy; relative to separate molecules; closed-shell steps only; ±0.9 kcal/mol)

C=C[C:3](OC)=[CH2:2].CSC[Si](C)(Cl)[CH3:1] → C=C[C@H:3](OC)[CH2:2][CH2:1][Si@@](C)(Cl)CSC (addition): broken C1-H4; formed C1-C2, H4-C3; reaction energy -13 kcal/mol